Isomers by computed energy, kcal/mol (gas phase, no zero-point energy; best shapes found)

isomer,energy
N=C(Cl)C1COC1=S,0.0
N=C(Cl)C(=C=S)CO,5.5 ± 0.6
N=C(Cl)C1=C(S)OC1,12.7 ± 0.6

---

isomer,energy
C=N/C(Cl)=C(/C)C=C=S,0.0
C=C(Cl)/N=C(\C)C=C=S,0.3 ± 0.6
C=NC1(Cl)C(=S)C=C1C,3.3 ± 0.6
C/C(=C/C=S)C1(Cl)C=N1,20.1 ± 0.6
CC(Cl)(C=C=S)C1=NC1,25.2 ± 0.6
C[C@]1(C=C=S)N2C[C@]21Cl,32.2 ± 0.6

---

isomer,energy
CC1(C)COCC1F,0.0
C=C(F)C(C)(C)CO,7.1 ± 0.6
C[C@]1(CO)C[C@@]1(C)F,14.3 ± 0.6

---

isomer,energy
CC(Cl)=C=C(F)Cl,0.0
CC(F)(Cl)C#CCl,3.1 ± 0.5
CC1=C(Cl)C1(F)Cl,5.9 ± 0.5
CC1=C(F)C1(Cl)Cl,13.5 ± 0.5
CC1(Cl)C(F)=C1Cl,18.2 ± 0.5

---

isomer,energy
CN1CCOCCC1=O,0.0
CN1CCOCC(=O)C1,20.6 ± 0.6
CN1CCOC/C1=C/O,27.0 ± 0.6
CN1CCOCC12CO2,37.8 ± 0.6
C=CN(C)C1(CO)CO1,44.6 ± 0.6
C[NH+]1CCOCC12[CH-]O2,102.4 ± 0.6
C[NH+]1C[CH-]OCC12CO2,111.2 ± 0.6

---

isomer,energy
NC1(C=O)[SiH2]CSS1,0.0
NOC1=C(S)[SiH2]CS1,45.1 ± 0.6
NOC1SC[SiH2]C1=S,50.9 ± 0.6

---

isomer,energy
CC1(C)NCC(NN)CO1,0.0
CC(C)=NCC(CO)NN,8.2 ± 0.7
CNC(C)(C)OC/C=N/N,12.4 ± 0.7
C=C(C)NCC(CO)NN,12.5 ± 0.7
CC1(C)[NH2+]C[C-](NN)CO1,73.5 ± 0.7

---

isomer,energy
C=C(NN)[C@]1(O)OC[C@@H]1N,0.0
C/C(NN)=C(/O)O/C=C/N,3.7 ± 0.7
C=C(NN)[C@]1(O)O[C@@H]1CN,4.4 ± 0.7
C/C(NN)=C(/[O-])OCC=[NH2+],22.1 ± 2.1

---

isomer,energy
CC1(Cl)CCSCC1=O,0.0
C=CC(C)(Cl)C(=O)CS,22.9 ± 0.6
C=C(O)C(C)(Cl)CC=S,30.0 ± 0.6

---

isomer,energy
C[C@H]1CO[C@@](C)(N)O1,0.0
CC(=N)OC(C)CO,2.3 ± 0.6
CC(=N)OCC(C)O,3.3 ± 0.6
C=C(N)OCC(C)O,15.9 ± 0.6